Calculated reactions (gas phase, electronic energies; products apart, ions in contact; closed-shell steps only)

reactant: N#C[C:1]1([NH:2]O)C(=[S:4])[CH2:3]1
product: N#C/[C:1](C(=[CH2:3])[SH:4])=[N:2]\O
bonds: broken C1-C3, N2-H5; formed S4-H5
barrier: 55 ± 2 kJ/mol
reaction energy: -136 ± 2 kJ/mol

reactant: N#C[C:1]1(NO)C(=[S:3])[CH2:2]1
product: N#C[C:1]1(NO)C(=[CH2:2])[S:3]1
bonds: broken C1-C2; formed C1-S3
barrier: 74 ± 2 kJ/mol
reaction energy: -47 ± 2 kJ/mol

reactant: N#CC1([NH:1]O)C(=S)[CH2:2]1
product: N#CC1([NH2+:1]O)C([S-])=[CH:2]1
bonds: broken C2-H3; formed N1-H3
barrier: 221 ± 3 kJ/mol
reaction energy: 94 ± 2 kJ/mol

reactant: S=C1C[C:2]1(C#[N:1])[NH:3][OH:4]
product: S=C1C[C:2]1=C=[NH:1].[NH:3]=[O:4]
bonds: broken C2-N3, O4-H5; formed N1-H5
barrier: 257 ± 2 kJ/mol
reaction energy: 223 ± 9 kJ/mol

---

reactant: NS[C:1](CO)([Br:2])[CH2:3]S
product: NS/[C:1](CO)=[CH:3]/S.[BrH:2]
bonds: broken C1-Br2, C3-H4; formed Br2-H4
barrier: 126 ± 2 kJ/mol
reaction energy: 89 ± 2 kJ/mol

reactant: OC[C:3](CS)([S:2][NH2:1])[Br:4]
product: OC[C:3](CS)([NH2:1])[S:2][Br:4]
bonds: broken N1-S2, C3-Br4; formed N1-C3, S2-Br4
barrier: 168 ± 2 kJ/mol
reaction energy: -35 ± 2 kJ/mol

reactant: O[CH2:4][C:3](Br)(CS)[S:2][NH2:1]
product: O/[CH:4]=[C:3](\Br)CS.[NH3+:1][S-:2]
bonds: broken S2-C3, C4-H5; formed N1-H5
barrier: 217 ± 2 kJ/mol
reaction energy: 156 ± 3 kJ/mol

reactant: NS[C:1](CS)([Br:2])[CH2:3][OH:4]
product: NS[C:1](CS)([CH2:3][Br:2])[OH:4]
bonds: broken C1-Br2, C3-O4; formed C1-O4, Br2-C3
barrier: 231 ± 3 kJ/mol
reaction energy: -7 ± 2 kJ/mol

reactant: N[S:1][C:2](Br)(CO)[CH2:3][SH:4]
product: OC[C:2](Br)=[CH2:3].[NH2+]=[S:1].[SH-:4]
bonds: broken S1-C2, C3-S4
barrier: 293 ± 9 kJ/mol
reaction energy: 285 ± 9 kJ/mol

reactant: N[S:1][C:2](Br)(CS)[CH2:3][OH:4]
product: N[S:1][CH2:3][C:2](Br)(CS)[OH:4]
bonds: broken S1-C2, C3-O4; formed S1-C3, C2-O4
barrier: 345 ± 2 kJ/mol
reaction energy: -13 ± 2 kJ/mol

---

reactant: C[B-:1]1(BS)[CH2:2][N:3](C)[NH2+:4]1
product: C[B:1](BS)[NH2:4].C[N:3]=[CH2:2]
bonds: broken B1-C2, N3-N4
barrier: 133 ± 2 kJ/mol
reaction energy: -127 ± 3 kJ/mol

reactant: CN1[CH2:2][B-:1](C)(BS)[NH2+:3]1
product: CN([CH3:2])[NH:3][B:1](C)BS
bonds: broken B1-C2, N3-H4; formed C2-H4
barrier: 295 ± 2 kJ/mol
reaction energy: -106 ± 2 kJ/mol

---

reactant: C[C@H]1CO[NH:1][C@:2]1(CO)[CH3:3]
product: CC(CO[NH2:1])[C:2](CO)=[CH2:3]
bonds: broken N1-C2, C3-H4; formed N1-H4
barrier: 302 ± 3 kJ/mol
reaction energy: 79 ± 3 kJ/mol

reactant: C[C@]1(CO)[C@@H:1](C)CO[NH:2]1
product: CC1(CO)[C-:1](C)CO[NH2+:2]1
bonds: broken C1-H3; formed N2-H3
barrier: 352 ± 3 kJ/mol
reaction energy: 305 ± 3 kJ/mol

reactant: C[C@@]1(CO)N[O:3][CH2:2][C@@H:1]1C
product: CC(CO)(N[OH:3])[C:1](C)=[CH2:2]
bonds: broken C1-H4, C2-O3; formed O3-H4
barrier: 364 ± 3 kJ/mol
reaction energy: 50 ± 3 kJ/mol

---

reactant: CCS[C:1](C)(N)[Br:2]
product: CCS[C:1](C)=[NH2+].[Br-:2]
bonds: broken C1-Br2
barrier: 44 ± 2 kJ/mol
reaction energy: 6 ± 2 kJ/mol

reactant: CC[S:1][C:2](C)(Br)[NH2:3]
product: CC[SH:1].C[C:2](Br)=[NH:3]
bonds: broken S1-C2, N3-H4; formed S1-H4
barrier: 222 ± 2 kJ/mol
reaction energy: 66 ± 2 kJ/mol

reactant: CCS[C:1](Br)([CH3:2])[NH2:3]
product: CCS[C:1](Br)=[CH2:2].[NH3:3]
bonds: broken C1-N3, C2-H4; formed N3-H4
barrier: 323 ± 2 kJ/mol
reaction energy: 87 ± 2 kJ/mol

---

reactant: C=CC(C=C=C(C)[O-:2])=[NH2+:1]
product: C=CC(C=C=C(C)[OH:2])=[NH:1]
bonds: broken N1-H3; formed O2-H3
barrier: 13 ± 3 kJ/mol
reaction energy: -68 ± 3 kJ/mol

reactant: C=[CH:1]C(=[NH2+])C=C=C(C)[O-:2]
product: C=[C:1]=C(N)C=C=C(C)[OH:2]
bonds: broken C1-H3; formed O2-H3
barrier: 125 ± 3 kJ/mol
reaction energy: -4 ± 3 kJ/mol